Isomers, calculated energies in kJ/mol (gas phase, electronic energies; best shapes found; machine-learned potential, ±3 kJ/mol)

isomer,energy
C=C(C=O)C(CC)PC,0
C=C1[C@H](O)P(C)[C@H]1CC,22
C=PC(CC)/C(C)=C/O,47
CC[C@@H]1P(C)[C@H]2O[C@@]12C,55

isomer,energy
CC1(C)NCC(ON)O1,0
CC(C)=NCC(O)ON,30
CC(C)(O)N/C=C/ON,77
C=C(C)OC(CN)ON,81